Lowest calculated barriers found (gas phase, electronic energies; relative to separate molecules; products apart, ions in contact; closed-shell steps only)

reaction, barrier, reaction energy (kJ/mol)
ClC1=CNCN1.O=C(Cl)CCl >> O[C@](Cl)(CCl)[C@]1(Cl)C=NCN1  106 ± 3  -112 ± 3
ClC1=CNCN1.O=C(Cl)CCl >> O[C@](Cl)(CCl)[C@@H]1NCN=C1Cl  110 ± 3  -99 ± 3
ClC1=CNCN1.O=C(Cl)CCl >> Cl/C=C(/Cl)OC1(Cl)CNCN1  115 ± 3  -14 ± 3
ClC1=CNCN1.O=C(Cl)CCl >> OC(Cl)(CCl)N1C=C(Cl)NC1  122 ± 3  -39 ± 3
COCO[C@H]1COC[C@@H]1[SiH2]O >> C=CC(CO[SiH2]O)OCOC  237 ± 3  -62 ± 3
COCO[C@H]1COC[C@@H]1[SiH2]O >> C=C([SiH2]O)C(CO)OCOC  313 ± 3  34 ± 3
COCO[C@H]1COC[C@@H]1[SiH2]O >> COCOC1CC[O+]([SiH2][O-])C1  315 ± 3  68 ± 3
COCO[C@H]1COC[C@@H]1[SiH2]O >> C=O.CO[C@H]1COC[C@@H]1[SiH2]O  348 ± 3  80 ± 3
C=N[C@H]1BOC[C@@H]1OCC >> C=N/C=C\COBOCC  167 ± 3  -102 ± 3
C=N[C@H]1BOC[C@@H]1OCC >> C=NC1=CCOB1.CCO  253 ± 3  37 ± 3
C=N[C@H]1BOC[C@@H]1OCC >> C=C.C=N[C@H]1BOC[C@@H]1O  294 ± 3  77 ± 3
C=N[C@H]1BOC[C@@H]1OCC >> B=O.C=N/C=C(/C)OCC  363 ± 3  39 ± 3
C=N[C@H]1BOC[C@@H]1OCC >> CCO[C@@H]1[C@@H]2BO[C@H]1CN2  448 ± 3  -25 ± 3
CC#CC1=C(C)CON1 >> CC#CC(=N)C(C)C=O  166 ± 9  -156 ± 3
CC#CC1=C(C)CON1 >> C=C1CONC1=C=CC  213 ± 3  28 ± 3
CC#CC1=C(C)CON1 >> CC=C=C1NOC=C1C  358 ± 3  -8 ± 3
C=CP.F/C=C1/OP1 >> F[C@H](CC=P)[C@H]1OP1  103 ± 2  -165 ± 2
C=CP.F/C=C1/OP1 >> FCC1(CC=P)OP1  118 ± 2  -167 ± 2
CN1CCCC1(N)S >> CN1CCCC1=N.S  78 ± 2  22 ± 2
CN1CCCC1(N)S >> CN1CCC=C1N.S  112 ± 2  79 ± 2
CN1CCCC1(N)S >> CNCCCC(N)=S  123 ± 2  -6 ± 2
CN1CCCC1(N)S >> CN1CCCC1=S.N  141 ± 2  -22 ± 2
CN1CCCC1(N)S >> C[NH+]1CCCC1=N.[SH-]  223 ± 2  171 ± 2
CN1CCCC1(N)S >> CNCCCC(=N)S  229 ± 2  46 ± 2